Easiest reactions found, calculated (gas phase, no zero-point energy; reactants and products apart; from a machine-learned potential, ±0.8 kcal/mol)

product, barrier, reaction energy (kcal/mol)

# C=CC(=O)CCCO.c1c[nH]cn1
OCCC/C(O)=C/Cc1cnc[nH]1	32.1	-20.3  (addition)
C[C@@H](C(=O)CCCO)[C@H]1C=NC=N1	46.4	-9.4  (addition)
O=C(CCCO)CCn1ccnc1	54.9	-20.6  (addition)

* * *

# C=CC(=O)CC1CCC1.CBC
CBC(CC)C(=O)CC1CCC1	18.4	-21.7
CBCC/C=C(\O)CC1CCC1	43.2	-10.9  (addition)

* * *

# CC(C)/C(F)=C(\Cl)CON
C=C(Cl)C(F)([NH2+][O-])C(C)C	35.0	11.5  ([2,3] sigmatropic shift)
C=C(Cl)C(F)C(C)C.N=O	47.8	22.0
CC(C)C(F)=C=CON.Cl	78.9	28.3  (loss of hydrogen chloride)
CC(C)=C=C(Cl)CON.F	82.1	23.2  (loss of hydrogen fluoride)